Lowest calculated barriers found (electronic energies, gas phase; reactants and products apart; from a machine-learned potential)

CCCOC(O)(Cl)P(C)O
- CCCOC(=O)P(C)O.Cl: activation energy 43 ± 3 kJ/mol, reaction energy -19 ± 3 kJ/mol
- CCCO.CP(O)C(=O)Cl: activation energy 182 ± 3 kJ/mol, reaction energy 34 ± 3 kJ/mol
- C=PC(O)(Cl)OCCC.O: activation energy 283 ± 3 kJ/mol, reaction energy 177 ± 3 kJ/mol


C=CBC(P)S.CC1=NSCN1
- CC1=NCSN1CCBC(P)S: activation energy 131 ± 4 kJ/mol, reaction energy -66 ± 4 kJ/mol


CONCOC(S)Cl
- CONCOC=S.Cl: activation energy 120 ± 2 kJ/mol, reaction energy 19 ± 2 kJ/mol
- CONCO.S=CCl: activation energy 174 ± 2 kJ/mol, reaction energy 45 ± 2 kJ/mol
- CO.N=COC(S)Cl: activation energy 307 ± 2 kJ/mol, reaction energy -118 ± 2 kJ/mol


C/N=C(/CO)C(C)(Br)N=O
- CC1(Br)C(CO)=NC[NH+]1[O-]: activation energy 138 ± 9 kJ/mol, reaction energy -34 ± 3 kJ/mol


CCO/C(C)=C(/O)F
- C=C.CC(=O)C(O)F: activation energy 197 ± 2 kJ/mol, reaction energy -5 ± 2 kJ/mol
- CCOC(C)=C=O.F: activation energy 215 ± 2 kJ/mol, reaction energy 59 ± 2 kJ/mol
- C/C=[O+]/[C-](C)C(O)F: activation energy 235 ± 2 kJ/mol, reaction energy 172 ± 2 kJ/mol
- CCOC(C)C(=O)F: activation energy 238 ± 2 kJ/mol, reaction energy -108 ± 2 kJ/mol
- C/C(O)=C(\O)F.C=C: activation energy 284 ± 2 kJ/mol, reaction energy 68 ± 2 kJ/mol


C=C(F)NC(O)S
- C/C(F)=[NH+]\C(O)[S-]: activation energy 89 ± 2 kJ/mol, reaction energy 50 ± 2 kJ/mol
- CC(=N)F.OC=S: activation energy 128 ± 2 kJ/mol, reaction energy -24 ± 2 kJ/mol
- C=C(F)NC=O.S: activation energy 131 ± 2 kJ/mol, reaction energy -11 ± 2 kJ/mol
- C=C(N)F.OC=S: activation energy 146 ± 2 kJ/mol, reaction energy 25 ± 2 kJ/mol
- CC(=N)F.O=CS: activation energy 149 ± 2 kJ/mol, reaction energy -28 ± 2 kJ/mol
- C=C(F)NC=S.O: activation energy 150 ± 2 kJ/mol, reaction energy 4 ± 2 kJ/mol
- C=C(F)/N=C\O.S: activation energy 165 ± 2 kJ/mol, reaction energy 28 ± 2 kJ/mol
- C=C(N)F.O=CS: activation energy 191 ± 2 kJ/mol, reaction energy 21 ± 2 kJ/mol